Calculated reactions, lowest barriers found (electronic energies, gas phase; products apart; closed-shell steps only; machine-learned potential, ±0.7 kcal/mol)

reaction, barrier, reaction energy (kcal/mol)
CCN1CN[C@@H](C)[C@]1(C)[SiH3] >> C=N[C@@H](C)[C@](C)([SiH3])NCC  59.2  10.9
CCN1CN[C@@H](C)[C@]1(C)[SiH3] >> C=C.C[C@@H]1NCN[C@@]1(C)[SiH3]  69.5  20.8